Isomers by computed energy, kcal/mol (electronic energies, gas phase; best shapes found; from a machine-learned potential, ±0.7 kcal/mol)

isomer,energy
CC(=O)C1=NCCC1Br,0.0
C=CC(Br)(N=C)C(C)=O,25.7
C=CC(Br)(N=C)C(=C)O,37.7

isomer,energy
C=C/N=C(/C)CC,0.0
C=N/C=C(\C)CC,2.1
CC[C@@]1(C)[C@@H]2CN21,29.3
CCC1(C)[C-]2C[NH+]21,71.4

isomer,energy
C[C@@H](C#N)[C@@](C)(N)O[Si@H](N)O,0.0
C[C@H]1C(=N)N[C@@]1(C)O[Si@H](N)O,14.2
CC(=C=N)[C@@](C)(N)O[Si@H](N)O,28.4
C[C@](N)(O[Si@H](N)O)[C@H]1CC1=N,41.2

isomer,energy
CC(=O)CCC(=O)CS,0.0
CC1=CCC(O)(CS)O1,6.2
CC1(O)CC/C(=C/S)O1,6.3
CC(=O)CC/C(O)=C/S,7.2
C/C(O)=C/CC(=O)CS,10.4
CC(=O)CCC1(O)CS1,10.4
C=C(O)CCC(=O)CS,13.4

isomer,energy
O=C=C=C1OC(Cl)CC1=O,0.0
O=C=C=C1OC(Cl)C=C1O,1.1
O=C=C=CC(=O)CC(=O)Cl,2.5
O=C=C=C(Cl)C(=O)CC=O,11.9
O=C=C=COC(Cl)C=C=O,22.6
O=C=C=C1[OH+]C(Cl)C=C1[O-],60.4

isomer,energy
C[C@@]1(O)CCC(=O)[C@@H]1B(O)O,0.0
CC(=O)CCC(=O)CB(O)O,10.0
CC1=CCC(O)(CB(O)O)O1,16.6
C/C(O)=C/CC(=O)CB(O)O,17.6